Calculated reactions (electronic energies, gas phase; reactants and products apart; closed-shell steps only; machine-learned potential)

C/C=C(\C)SC1=C(C)[CH:1](C)[CH2:2]1 → C/C=C(\C)SC(/C(C)=[CH:1]\C)=[CH2:2] (ring opening): broken C1–C2; barrier 40.9 ± 0.8 kcal/mol, ΔE = -3.4 ± 0.8 kcal/mol

C/C=C(\C)S[C:1]1=[C:2](C)[CH:3](C)[CH2:4]1 → C/C=C(\C)S[C:1]#[C:2]C.C[CH:3]=[CH2:4] (retro-[2+2] cycloaddition): broken C1–C4, C2–C3; barrier 79.8 ± 2.1 kcal/mol, ΔE = 34.9 ± 0.8 kcal/mol


CCO[C:1](C)(C=[O:2])[NH:3][NH2:4] → CCO/[C:1](C)=C/[OH:2].[NH:3]=[NH:4] (fragmentation): broken C1–N3, N4–H5; formed O2–H5; barrier 40.1 ± 0.6 kcal/mol, ΔE = 28.8 ± 0.6 kcal/mol

CC[O:1][C:2](C)(C=O)[NH:3]N → C/[C:2](C=O)=[N:3]/N.CC[OH:1] (loss of ethanol): broken O1–C2, N3–H4; formed O1–H4; barrier 52.4 ± 0.6 kcal/mol, ΔE = 4.1 ± 0.6 kcal/mol

CCO[C:1](C)([CH:2]=O)[NH:3][NH2:4] → CCO[C:1](C)=[NH:3].O=[CH:2][NH2:4] (fragmentation): broken C1–C2, N3–N4; formed C2–N4; barrier 54.7 ± 0.6 kcal/mol, ΔE = -35.4 ± 0.6 kcal/mol

CCO[C:1](C)([CH:2]=[O:3])[NH:4]N → CCO/[C:1](C)=[N:4]\N.[CH:2][OH:3] (fragmentation): broken C1–C2, N4–H5; formed O3–H5; barrier 61.3 ± 0.6 kcal/mol, ΔE = 70.4 ± 0.6 kcal/mol

CC(C=O)(NN)[O:3][CH2:2][CH3:1] → CC(C=O)(NN)[OH:3].[CH2:1]=[CH2:2] (loss of ethylene): broken C1–H4, C2–O3; formed O3–H4; barrier 71.4 ± 0.6 kcal/mol, ΔE = 12.1 ± 0.6 kcal/mol

CC(NN)(OC[CH3:1])[CH:2]=[O:3] → C[C@@]1(NN)OC[CH2:1][C@@H:2]1[OH:3] (rearrangement): broken C1–H4; formed C1–C2, O3–H4; barrier 78.5 ± 0.7 kcal/mol, ΔE = -12.9 ± 0.6 kcal/mol


CC1OCCC([NH2:2])=[CH:1]O1 → CC1OCCC(=[NH:2])[CH2:1]O1 ([1,3] hydrogen shift): broken N2–H3; formed C1–H3; barrier 61.2 ± 0.7 kcal/mol, ΔE = -2.8 ± 0.6 kcal/mol

NC1=CO[CH:2]([CH3:1])[O:3]CC1 → N/C(=C/O[CH:2]=[CH2:1])CC[OH:3] (rearrangement): broken C1–H4, C2–O3; formed O3–H4; barrier 67.5 ± 0.6 kcal/mol, ΔE = 18.3 ± 0.6 kcal/mol

CC1OC=C(N)[CH2:1][CH2:2][O:3]1 → CC(O/C=C(/N)[CH:1]=[CH2:2])[OH:3] (rearrangement): broken C1–H4, C2–O3; formed O3–H4; barrier 72.1 ± 0.6 kcal/mol, ΔE = 6.8 ± 0.6 kcal/mol

CC1OC=C([NH2:1])[CH2:2]CO1 → CC1OC=C([NH3+:1])[CH-:2]CO1 ([1,3] hydrogen shift): broken C2–H3; formed N1–H3; barrier 72.7 ± 0.6 kcal/mol, ΔE = 63.3 ± 0.6 kcal/mol

C[CH:1]1[O:2][CH:3]=C(N)CC[O:4]1 → C[CH:1]=[O:2].NC1=[CH:3][O:4]CC1 (loss of acetaldehyde): broken C1–O4, O2–C3; formed C3–O4; barrier 75.9 ± 0.6 kcal/mol, ΔE = 15.5 ± 0.6 kcal/mol


C[C:2](C)(/[NH+]=[CH:1]/Oc1ccccc1)[CH3:3] → C[C:2](C)=[NH+][CH:1](Oc1ccccc1)[CH3:3] ([1,3] shift of a group): broken C2–C3; formed C1–C3; barrier 81.3 ± 0.9 kcal/mol, ΔE = 0.9 ± 0.9 kcal/mol


CC[CH2:1][CH:2](C)[O:3]CSCN → CC/[CH:1]=[CH:2]/C.NCSC[OH:3] (fragmentation): broken C1–H4, C2–O3; formed O3–H4; barrier 73.0 ± 0.7 kcal/mol, ΔE = 18.0 ± 0.7 kcal/mol

CCC[CH:1](C)[O:2]CS[CH2:3]N → CCC[C@@H:1](C)[C@@H:3](N)SC[OH:2] (rearrangement): broken C1–O2, C3–H4; formed C1–C3, O2–H4; barrier 99.0 ± 2.1 kcal/mol, ΔE = -7.3 ± 0.7 kcal/mol


C/[CH:1]=C(\Cl)C#[N:2].CN(CF)P[NH2:3] → CN(CF)P[NH:3][CH:1](C)C(Cl)=C=[NH:2] (addition): broken N3–H4; formed C1–N3, N2–H4; barrier 50.0 ± 0.9 kcal/mol, ΔE = 10.0 ± 0.8 kcal/mol